Calculated reactions and barriers (gas phase, electronic energies; products apart; closed-shell steps only)

C[C:2](C#[CH:1])(C1CC1)[CH:3]=[CH2:4] → C[C:2](=C=[CH2:1])C1CC1.[CH:3]#[CH:4] (loss of acetylene): broken C2–C3, C4–H5; formed C1–H5; barrier 287 ± 2 kJ/mol, ΔE = 148 ± 2 kJ/mol

C=C[C:2](C)(C#[CH:1])[CH:3]1C[CH2:4]1 → C1[CH:3]=[CH:4]1.C=C[C:2](C)=C=[CH2:1] (fragmentation): broken C2–C3, C4–H5; formed C1–H5; barrier 288 ± 2 kJ/mol, ΔE = 189 ± 2 kJ/mol

C#CC(C)(C=C)[CH:1]1[CH2:2][CH2:3]1 → C#CC(C)(C=C)[CH2:1][CH:2]=[CH2:3] (rearrangement): broken C1–C3, C2–H4; formed C1–H4; barrier 304 ± 9 kJ/mol, ΔE = -25 ± 2 kJ/mol

C#CC(C)(C=C)[CH:1]1[CH2:2][CH2:3]1 → C#CC(C)(C=C)[C:1](=[CH2:2])[CH3:3] (rearrangement): broken C1–H4, C2–C3; formed C3–H4; barrier 304 ± 9 kJ/mol, ΔE = -28 ± 2 kJ/mol

C=C[C:3](C)([C:2]#[CH:1])[CH:4]1CC1 → C=C[C:3]1(C)[CH:1]=[C:2]1[CH:4]1CC1 (rearrangement): broken C3–C4; formed C1–C3, C2–C4; barrier 326 ± 2 kJ/mol, ΔE = 45 ± 2 kJ/mol

CC(C1CC1)([C:2]#[CH:1])[CH:3]=[CH2:4] → C[C@]1(C2CC2)[C@:2]23[CH2:1][C@@:3]12[CH2:4]3 (rearrangement): broken C3–H5; formed C1–C3, C1–H5, C2–C3, C2–C4; barrier 372 ± 2 kJ/mol, ΔE = 92 ± 2 kJ/mol